Calculated relative energies of isomers, kJ/mol (gas phase, electronic energies; best shapes found; from a machine-learned potential)

C/N=C(/C)N(S)S  0
CNC1(C)SN1S  11 ± 2
C=C(NC)N(S)S  20 ± 2
C=C([N-]C)[NH+](S)S  223 ± 2

O=C1CPOC1S  0
O=C(S)C(=O)CP  38 ± 2
O=C(CP)C(O)=S  43 ± 2
O=C(S)/C(O)=C/P  58 ± 2
O=C1SC1(O)CP  103 ± 2

NC[C@H]1C=CO[C@@]1(N)F  0
NC(=O)[C@H]1CN[C@H]1CF  12 ± 3
N[C@@]1(F)OC[C@@H]2NC[C@@H]21  37 ± 3
N=C(F)[C@H]1CN[C@H]1CO  76 ± 3

S=C1CCCC1Br  0
Br[C@@]12CCC[C@@H]1S2  2 ± 2
S=C(Br)C1CCC1  84 ± 2
SC(Br)=C1CCC1  108 ± 2

C=C(CC(C)C)SN  0
CC(C)/C=C/CSN  5 ± 2
CC(C)[C@@H]1C[C@@H]1SN  32 ± 2

N=C(N)CC/C(F)=N\O  0
N=C(N)CC/C(F)=N/O  5 ± 3
N=C(N)CC/C(F)=[NH+]/[O-]  76 ± 3
NC1(N)CCC1(F)N=O  131 ± 3
N[C@@]12CC[C@]1(F)N(O)N2  213 ± 3

C=N/C(C)=C(\C)C=C=N  0
CC1=C[C]NCN=C1C  16 ± 3
CC1=NCN=C2CC12C  29 ± 3
CC1=NCNC2=CC21C  90 ± 3
CC1=[NH+]C[N-]C2=CC21C  182 ± 3
C=C1[N-]C[NH+]=C2CC12C  213 ± 9

CC(C)/C([SiH3])=C/N  0
CC(C)C([SiH3])C=N  6 ± 2
C[C@@H]1C[C@@]1([SiH3])CN  48 ± 2
CC(C)C1([SiH3])CN1  68 ± 2

C#CC(F)c1ccco1  0
C#CC(F)C#CCC=O  148 ± 3
C=C1C(=C=CC=O)C1F  162 ± 3
OC1C=C=C(F)C#CC1  250 ± 3
C#CC(F)C1=C=CCO1  291 ± 3

C/C=N/NCCO  0
C/C=N\NCCO  1 ± 2
CN1COCCN1  22 ± 2
CCN1NCCO1  114 ± 2